[1,5] hydrogen shift: 6 computed examples (gas phase, no zero-point energy; closed-shell steps only; from a machine-learned potential, ±0.03 eV)

(barrier, reaction energy; eV)
NC1=CC=CC1(N)S | N=C1C=CCC1(N)S | 3.62 | -0.18
NC=C=C(CO)C(=O)Br | NC#C/C(CO)=C(\O)Br | 2.13 | 0.78
O=CC(=C=C=C=NO)C(O)=S | O=C=C(C#C/C=N/O)C(O)=S | 2.39 | -1.00
C=C(/C=C(\C)BC)C(C)O | C=C(BC)/C=C(\C)C(C)O | 1.61 | -0.01
OC1=NCCC(F)C1=S | OC1=C(S)C(F)CC=N1 | 2.27 | 0.04
CC1=CN=C(O)C1C | CC1=C(O)N=CC1C | 1.53 | 0.26